Computed activation energies (gas phase, no zero-point energy; relative to separate molecules)

reaction, barrier (eV)
N[C@]1(Cl)CO[C@@H](Cl)[C@@H]1O >> [Cl-].[NH2+]=C1CO[C@@H](Cl)[C@@H]1O  1.21 ± 0.03
N[C@]1(Cl)CO[C@@H](Cl)[C@@H]1O >> Cl.NC1(Cl)COC=C1O  2.26 ± 0.03
N[C@]1(Cl)CO[C@@H](Cl)[C@@H]1O >> N[C@](Cl)(CCl)[C@@H](O)C=O  3.16 ± 0.03
N[C@]1(Cl)CO[C@@H](Cl)[C@@H]1O >> NC1(Cl)C=C(Cl)OC1.O  3.43 ± 0.03
Cl.Fc1ccc(CN=C=S)cc1 >> Fc1ccc(CNC(=S)Cl)cc1  1.05 ± 0.04
Cl.Fc1ccc(CN=C=S)cc1 >> Fc1ccc(C/N=C(/S)Cl)cc1  1.08 ± 0.04
O=CCN=C=S >> S=C1N=CCO1  2.16 ± 0.02
O=CCN=C=S >> C=COSC#N  2.22 ± 0.02
O=CCN=C=S >> S=c1[nH]cco1  2.77 ± 0.02
O=CCN=C=S >> O/C=C/N=C=S  2.88 ± 0.02
CS(=O)CN=C=S.O >> C[S+](O)C/N=C(\O)[S-]  0.74 ± 0.02